Computed reactions and their energies (gas phase, no zero-point energy; products apart; ±0.6 kcal/mol)

{
  "reactant": "CC1NN=C2NC=C1O2",
  "reactions_kcal_mol": [
    {
      "product": "C[C@H]1NN=C2N[C@H]2C1=O",
      "reaction_energy": -33.0,
      "type": "[1,3] shift of a group"
    },
    {
      "product": "C[C@H]1NN[C@]23N=C[C@]12O3",
      "reaction_energy": 4.3
    }
  ]
}

* * *

{
  "reactant": "C=COC(C)(CC)C(=C)OC",
  "reactions_kcal_mol": [
    {
      "product": "CC/C(C)=C(/CCC=O)OC",
      "reaction_energy": -12.9,
      "type": "[3,3] sigmatropic shift"
    },
    {
      "product": "CC/C(C)=C(\\CCC=O)OC",
      "reaction_energy": -13.0,
      "type": "[3,3] sigmatropic shift"
    },
    {
      "product": "C=C(OC)/C(C)=C/C.CC=O",
      "reaction_energy": 3.2,
      "type": "loss of acetaldehyde"
    },
    {
      "product": "CC[C@]1(C)OC=C[C@@]1(C)OC",
      "reaction_energy": -17.2
    }
  ]
}

* * *

{
  "reactant": "FC1=C=NC2=CC12",
  "reactions_kcal_mol": [
    {
      "product": "FC#CN=C1C=C1",
      "reaction_energy": -25.0,
      "type": "ring opening"
    }
  ]
}

* * *

{
  "reactant": "CC1(F)CCCO/C1=C\\S",
  "reactions_kcal_mol": [
    {
      "product": "C=CCC(C)(F)C(=O)CS",
      "reaction_energy": 2.3
    },
    {
      "product": "CC1=CCCO/C1=C\\S.F",
      "reaction_energy": 8.8,
      "type": "loss of hydrogen fluoride"
    },
    {
      "product": "CC1=C(C=S)OCCC1.F",
      "reaction_energy": 11.6,
      "type": "loss of hydrogen fluoride"
    },
    {
      "product": "C=C1CCCO/C1=C\\S.F",
      "reaction_energy": 15.7,
      "type": "loss of hydrogen fluoride"
    },
    {
      "product": "C[C@]1(F)CCC[C@@H](S)C1=O",
      "reaction_energy": -16.5,
      "type": "[1,3] shift of a group"
    },
    {
      "product": "C[C@]1(F)CCCO[C@H]1C=S",
      "reaction_energy": 3.3
    }
  ]
}